Calculated start, saddle point and product (gas phase, electronic energies; machine-learned potential, ±0.6 kcal/mol)

CC[SiH](CF)CC(Cl)=C=O → CC[Si@@]1(CF)C[C@H](Cl)C1=O

Start (Å)
C 2.4 -0.0 -0.9
C 1.8 0.8 0.2
Si -0.1 0.6 0.4
C -0.9 1.2 -1.2
F -2.3 0.9 -1.1
C -0.4 -1.3 0.6
C -1.8 -1.6 1.1
Cl -2.2 -3.3 1.3
C -2.8 -0.8 1.4
O -3.6 -0.1 1.7
H 2.3 -1.1 -0.7
H 3.5 0.2 -0.9
H 2.0 0.2 -1.9
H 1.9 1.9 0.0
H 2.2 0.6 1.2
H -0.6 1.3 1.5
H -0.6 0.7 -2.1
H -0.8 2.3 -1.3
H -0.3 -1.8 -0.4
H 0.3 -1.7 1.3

Saddle point (Å), 42.1 kcal/mol above the start
C 2.4 1.1 -0.5
C 1.2 1.1 0.5
Si -0.2 0.0 0.1
C -0.9 0.4 -1.7
F -1.8 -0.6 -2.0
C -0.2 -1.8 0.4
C -1.5 -1.6 1.1
Cl -2.7 -2.8 1.4
C -1.8 -0.2 1.2
O -2.8 0.5 1.6
H 2.7 0.1 -0.6
H 3.2 1.7 -0.2
H 2.0 1.4 -1.5
H 0.8 2.2 0.6
H 1.6 0.9 1.5
H -0.8 -0.4 2.0
H -0.1 0.3 -2.4
H -1.3 1.4 -1.7
H -0.5 -2.4 -0.5
H 0.5 -2.3 0.9

Product (Å), -10.5 kcal/mol from the start
C 2.4 1.0 -0.3
C 1.1 1.2 0.5
Si -0.3 0.1 -0.1
C -0.8 0.6 -1.9
F -1.8 -0.3 -2.4
C -0.3 -1.7 0.3
C -1.3 -1.5 1.5
Cl -2.5 -2.8 1.8
C -1.8 -0.1 1.1
O -2.9 0.4 1.4
H 2.7 -0.0 -0.4
H 3.2 1.6 0.1
H 2.2 1.4 -1.3
H 0.7 2.2 0.5
H 1.3 0.9 1.5
H -0.7 -1.4 2.4
H 0.1 0.4 -2.6
H -1.1 1.6 -2.0
H -0.9 -2.3 -0.5
H 0.6 -2.3 0.5

Changing bonds at start, saddle and product (Å; atoms numbered as listed): Si3-H16 1.48, 2.09, 2.94; Si3-C9 3.18, 1.98, 1.94; C7-H16 3.20, 1.63, 1.09


CN(N)/C=C(\O)S → C/N=C/C(=O)S.N (loss of ammonia)

Start (Å)
C 1.0 -1.5 0.8
N -0.0 -0.5 0.7
N -1.2 -1.1 0.1
C 0.4 0.7 -0.1
C -0.5 1.6 -0.6
O -1.8 1.5 -0.5
S -0.0 3.1 -1.4
H 1.3 -1.9 -0.2
H 0.7 -2.3 1.5
H 1.9 -1.0 1.2
H -1.6 -1.7 0.8
H -1.0 -1.6 -0.7
H 1.4 0.8 -0.2
H -2.0 0.5 -0.3
H 1.3 3.0 -1.1

Saddle point (Å), 21.8 kcal/mol above the start
C 1.0 -1.3 1.0
N -0.0 -0.3 0.7
N -1.2 -1.1 -0.1
C 0.4 0.7 -0.1
C -0.5 1.6 -0.5
O -1.7 1.5 -0.3
S -0.0 3.1 -1.5
H 1.5 -1.7 0.1
H 0.5 -2.2 1.5
H 1.7 -0.9 1.6
H -1.7 -1.7 0.5
H -0.9 -1.5 -0.9
H 1.4 0.6 -0.6
H -1.8 -0.2 -0.2
H 1.3 2.9 -1.3

Product (Å), -24.7 kcal/mol from the start
C 1.4 -0.9 1.3
N 0.4 0.1 0.8
N -1.9 -1.9 -0.2
C 0.6 0.8 -0.2
C -0.4 1.7 -0.7
O -1.6 1.6 -0.5
S 0.2 3.0 -1.8
H 2.3 -0.8 0.7
H 0.9 -1.9 1.2
H 1.6 -0.7 2.3
H -2.4 -2.4 0.5
H -2.6 -1.7 -0.9
H 1.6 0.8 -0.7
H -1.7 -0.9 0.2
H 1.5 2.7 -1.8

Changing bonds at start, saddle and product (Å; atoms numbered as listed): N2-N3 1.43, 1.67, 3.14; O6-H14 0.98, 1.67, 2.67; N3-H14 1.83, 1.06, 1.01


C/C=C(\C)CNCC → C/C=C(\C)CN.C=C (loss of ethylene)

Start (Å)
C -2.1 -2.7 0.9
C -0.9 -1.8 0.8
C -0.6 -0.9 -0.2
C -1.5 -0.7 -1.4
C 0.6 -0.1 -0.2
N 0.3 1.3 -0.3
C 1.5 2.2 -0.3
C 2.2 2.3 1.1
H -2.6 -2.4 1.9
H -2.8 -2.6 0.1
H -1.7 -3.7 1.0
H -0.2 -1.8 1.6
H -0.9 -0.8 -2.3
H -2.3 -1.5 -1.5
H -2.0 0.2 -1.4
H 1.3 -0.4 -1.1
H 1.2 -0.3 0.7
H -0.2 1.5 -1.1
H 1.2 3.2 -0.6
H 2.2 1.8 -1.0
H 3.0 3.0 1.0
H 2.5 1.3 1.4
H 1.5 2.7 1.8

Saddle point (Å), 68.8 kcal/mol above the start
C -2.1 -2.5 1.2
C -0.9 -1.7 0.9
C -0.6 -0.9 -0.2
C -1.6 -0.7 -1.3
C 0.7 -0.2 -0.4
N 0.6 1.3 -0.3
C 1.9 2.0 -0.4
C 2.2 2.3 1.0
H -2.5 -2.1 2.2
H -2.9 -2.3 0.4
H -1.9 -3.5 1.3
H -0.1 -1.7 1.6
H -1.1 -0.7 -2.3
H -2.4 -1.4 -1.3
H -2.1 0.3 -1.2
H 1.1 -0.5 -1.3
H 1.4 -0.5 0.5
H -0.2 1.6 -0.9
H 1.7 2.9 -1.0
H 2.6 1.4 -1.0
H 2.3 3.3 1.2
H 3.0 1.7 1.4
H 0.6 1.6 0.8

Product (Å), 17.0 kcal/mol from the start
C -2.2 -2.7 1.0
C -1.2 -1.6 0.8
C -1.1 -0.8 -0.3
C -2.0 -0.9 -1.5
C 0.0 0.2 -0.4
N -0.4 1.6 -0.4
C 3.2 1.8 0.3
C 4.0 2.7 0.9
H -2.7 -2.5 2.0
H -2.9 -2.8 0.3
H -1.7 -3.7 1.2
H -0.4 -1.5 1.5
H -1.5 -1.0 -2.4
H -2.8 -1.6 -1.4
H -2.6 0.1 -1.6
H 0.6 -0.0 -1.3
H 0.7 0.0 0.4
H -0.9 1.8 -1.3
H 2.2 2.1 -0.0
H 3.5 0.8 0.2
H 3.7 3.7 1.1
H 5.0 2.4 1.3
H -1.0 1.8 0.4

Bond lengths, start to saddle to product (Å; atoms in order): N6-C7 1.46, 1.55, 3.63; C8-H23 1.09, 1.71, 5.04; N6-H23 2.70, 1.16, 1.01